Easiest reactions found, calculated (electronic energies, gas phase; reactants and products apart; closed-shell steps only; from a machine-learned potential)

CC(C)(C)[C@@]1(C)C[C@@H](Br)CN1
* CC(C)(C)[C@]1(C)NCC[C@@H]1Br, activation energy 68 ± 1 kcal/mol, reaction energy 6 ± 1 kcal/mol
* CC(C)C.CC1=NCC(Br)C1, activation energy 97 ± 1 kcal/mol, reaction energy 11 ± 1 kcal/mol

CC(S)NCS
* CC(S)[NH2+]C[S-], activation energy 33 ± 1 kcal/mol, reaction energy 24 ± 1 kcal/mol
* CC([S-])[NH2+]CS, activation energy 33 ± 1 kcal/mol, reaction energy 20 ± 1 kcal/mol
* C/C=N\CS.S, activation energy 40 ± 1 kcal/mol, reaction energy 19 ± 1 kcal/mol
* CC(=S)NCS.[H][H], activation energy 76 ± 1 kcal/mol, reaction energy 14 ± 1 kcal/mol

CCN(O)/C(=C\N)OC(C)=S
* CC[N+]1([O-])SC(C)O/C1=C/N, activation energy 45 ± 2 kcal/mol, reaction energy 22 ± 1 kcal/mol
* C=C.CC(=S)O/C(CN)=N\O, activation energy 55 ± 1 kcal/mol, reaction energy 13 ± 1 kcal/mol
* CC/[N+]([O-])=C\C(N)SC(C)=O, activation energy 61 ± 1 kcal/mol, reaction energy -14 ± 1 kcal/mol

CCC[C@@](C)(C=O)[C@@H](C)S
* CCC[C@]1(C)[C@@H](C)S[C@@H]1O, activation energy 49 ± 1 kcal/mol, reaction energy 3 ± 1 kcal/mol
* C=CC(C)(C=O)CCC.S, activation energy 70 ± 1 kcal/mol, reaction energy 22 ± 1 kcal/mol
* C=O.CC/C=C(\C)C(C)S, activation energy 76 ± 1 kcal/mol, reaction energy 30 ± 1 kcal/mol
* CCC/C(C)=C(\C)S.[CH]O, activation energy 86 ± 1 kcal/mol, reaction energy 85 ± 1 kcal/mol

C=CCNCl.O=C1C=CCO1
* O=C1CC(C/C=C\NCl)CO1, activation energy 32 ± 1 kcal/mol, reaction energy -23 ± 1 kcal/mol
* O=C1OC=CC1CCCNCl, activation energy 32 ± 1 kcal/mol, reaction energy -23 ± 1 kcal/mol
* OC1(C/C=C/NCl)C=CCO1, activation energy 45 ± 1 kcal/mol, reaction energy -2 ± 1 kcal/mol
* ClN/C=C/COC1C=CCO1, activation energy 59 ± 1 kcal/mol, reaction energy 12 ± 1 kcal/mol
* ClNC[C@@H]1C[C@H]2C=C(OC2)O1, activation energy 60 ± 1 kcal/mol, reaction energy 47 ± 1 kcal/mol
* ClNC[C@@H]1COC2=C[C@H]1CO2, activation energy 67 ± 1 kcal/mol, reaction energy 52 ± 1 kcal/mol

C=C1C(=C=NSC)C1C
* C=C1[C@@H](C#N)[C@H]1C.C=S, activation energy 24 ± 1 kcal/mol, reaction energy -13 ± 1 kcal/mol
* C=C1[C@@H](C)[C@@H]1C#N.C=S, activation energy 24 ± 1 kcal/mol, reaction energy -13 ± 1 kcal/mol
* C#CC(C)C#CNSC, activation energy 50 ± 1 kcal/mol, reaction energy 8 ± 1 kcal/mol
* C#CC(C)C=C=NSC, activation energy 69 ± 2 kcal/mol, reaction energy -9 ± 1 kcal/mol